Calculated relative energies of isomers, eV (electronic energies, gas phase; best shapes found; ±0.02 eV)

| isomer | energy |
|---|---|
| Cc1c[nH]c(=O)[nH]1 | 0.00 |
| Cc1c[nH]c(O)n1 | 0.38 |
| Cc1cnc(O)[nH]1 | 0.40 |
| C/C(=C/N)N=C=O | 0.86 |
| CC(=N)CN=C=O | 0.91 |
| CC(C=N)N=C=O | 1.00 |
| C/C(C=N)=N/C=O | 1.62 |
| CC(=N)/C=N\C=O | 1.74 |

---

| isomer | energy |
|---|---|
| CC(C)(C)[C@@H](N)[C@H](O)C=N | 0.00 |
| CC(C)(C)[C@@H](N)[C@H]1N[C@@H]1O | 0.62 |
| CC(C)(C)C(N)C/C=N/O | 1.17 |
| CC(C)(C)C(N)/C=C/NO | 1.70 |